Calculated relative energies of isomers, kJ/mol (gas phase, no zero-point energy; best shapes found; from a machine-learned potential, ±2 kJ/mol)

C/C(Cl)=C/C1=[S+][BH2-]1 < C/C(Cl)=C\C1=[S+][BH2-]1 < BC1=CC(C)(Cl)S1
0, 2, 33

---

CS(=O)/C=C\CBr < C[S+](O)/C=C\[CH-]Br < [CH2-][S+](O)/C=C\CBr < C[S+](O)/[C-]=C\CBr
0, 89, 122, 149

---

CC1=C(N)NC(=O)PN1 < CC1=C(N)N=C(O)PN1 < CC1NP=C([O-])[NH+]=C1N < C/C(=N/PC=O)C(=N)N < CC1=C([NH3+])N=C([O-])PN1
0, 31, 81, 96, 165

---

N[C@@H]1[SiH2]CC[C@H]1Br < N=C[SiH2]CCCBr < CC[C@@H](Br)[C@@H]1N[SiH2]1 < [NH3+][C@@H]1[SiH-]CC[C@H]1Br < [NH3+]C1[SiH2]CC[C-]1Br
0, 63, 83, 196, 248

---

C=C/C=C1/PCC1C < C=CC#CC(C)CP < CC=C=C=C(C)CP < CC=C=C1[C@@H](C)[C@@H]1P
0, 78, 97, 137

---

N=CC1(O)CCCC1 < CCCCC(=O)C=N < NC1OC12CCCC2 < CCCCC(O)=C=N
0, 29, 52, 132